Calculated reactions, lowest barriers found (gas phase, no zero-point energy; reactants and products apart; closed-shell steps only; machine-learned potential)

Reactions of C=CN(C)C.CC(=N)C1CO1

| product | reaction energy (kcal/mol) | barrier (kcal/mol) |
|---|---|---|
| C/C([NH-])=C/OCCC=[N+](C)C | 22.0 ± 0.8 | 43.5 ± 0.8 |
| C/C(=N\[C@@H](C)N(C)C)[C@@H]1CO1 | -14.6 ± 0.8 | 47.5 ± 0.8 |
| CC(=N)C1(C[CH-][NH+](C)C)CO1 | 29.1 ± 0.8 | 68.6 ± 0.8 |


Reactions of O=c1cc(O)oc2ccccc12

| product | reaction energy (kcal/mol) | barrier (kcal/mol) |
|---|---|---|
| O=C=CC(=O)c1ccccc1O | 10.3 ± 0.5 | 54.2 ± 0.5 |
| O=C1CC(=O)c2ccccc2O1 | -6.4 ± 0.5 | 58.4 ± 0.5 |


Reactions of B.CC(=N)c1ccc(N)cc1

| product | reaction energy (kcal/mol) | barrier (kcal/mol) |
|---|---|---|
| CC(=N)[C@H]1C=C[C@]2([BH2-][NH2+]2)C=C1 | -5.4 ± 0.8 | 42.1 ± 0.8 |


Reactions of CCO.N=CCS

| product | reaction energy (kcal/mol) | barrier (kcal/mol) |
|---|---|---|
| CCSCC=N.O | -12.3 ± 0.5 | 62.3 ± 0.5 |
| CCOC=N.CS | -5.7 ± 0.5 | 84.0 ± 0.5 |
| C=N.CCOCS | 11.8 ± 0.5 | 103.0 ± 2.1 |


Reactions of C=P.CC(=N)CO

| product | reaction energy (kcal/mol) | barrier (kcal/mol) |
|---|---|---|
| CP/N=C(\C)CO | -32.2 ± 0.5 | 29.5 ± 0.5 |
| CPOCC(C)=N | -33.0 ± 0.5 | 33.0 ± 0.5 |
| CC(=N)COCP | -10.4 ± 0.5 | 42.1 ± 0.5 |


Reactions of BO.CC(=N)CCO

| product | reaction energy (kcal/mol) | barrier (kcal/mol) |
|---|---|---|
| CC(CCO)NBO | -49.2 ± 0.6 | 15.8 ± 0.6 |
| BOC(C)(N)CCO | -9.1 ± 0.6 | 34.6 ± 0.6 |
| BOC(=N)CCO.C | 5.7 ± 0.6 | 87.4 ± 0.6 |


Reactions of C#C[C@@H](F)N1C(=S)[C@H]1F

| product | reaction energy (kcal/mol) | barrier (kcal/mol) |
|---|---|---|
| FC=C=CSC1=NC1F | -2.1 ± 0.6 | 27.8 ± 0.6 |
| C#C[C@@H](F)/N=C1/S[C@H]1F | -8.5 ± 0.6 | 37.0 ± 0.6 |
| FC=C=CC(F)N=C=S | -36.0 ± 0.6 | 41.5 ± 0.6 |
| C#C/C(F)=N/C(F)C=S | -19.1 ± 0.6 | 44.5 ± 0.7 |
| C#C/C=N/C(F)C(F)=S | -22.1 ± 0.6 | 46.7 ± 0.6 |
| C=C=CF.FC1=NC1=S | 26.2 ± 0.6 | 53.7 ± 0.7 |


Reactions of N=CCC(=O)O

| product | reaction energy (kcal/mol) | barrier (kcal/mol) |
|---|---|---|
| C=CN.O=C=O | -2.8 ± 0.4 | 19.9 ± 0.4 |
| N/C=C\C(=O)O | -9.0 ± 0.4 | 50.2 ± 0.4 |
| N=CC=C(O)O | 20.0 ± 0.4 | 70.7 ± 0.4 |
| N=CC=C=O.O | 33.0 ± 0.4 | 75.1 ± 0.4 |
| CC=N.O=C=O | -5.8 ± 0.4 | 76.6 ± 0.5 |
| O.O=C1CC=N1 | 37.8 ± 0.4 | 82.1 ± 0.4 |


Reactions of CC1=C(C)C2=C([SiH3])C2(O)O1

| product | reaction energy (kcal/mol) | barrier (kcal/mol) |
|---|---|---|
| CC(=O)/C(C)=C1C(O)=C\1[SiH3] | -26.7 ± 0.8 | 9.8 ± 0.7 |
| CC1=C(C)/C(=C\[SiH3])C(=O)O1 | -72.2 ± 0.7 | 12.7 ± 0.7 |
| CC1=C2C(=[SiH2])[C@@]2(O)O[C@@H]1C | 33.2 ± 0.7 | 49.8 ± 0.7 |


Reactions of CC#CCC=N.CCO

| product | reaction energy (kcal/mol) | barrier (kcal/mol) |
|---|---|---|
| CC#CCC(N)OCC | -17.0 ± 0.6 | 41.3 ± 0.6 |
| CCO/C(C)=C/CC=N | -29.4 ± 0.6 | 50.6 ± 0.6 |
| C/C=C(\CC=N)OCC | -29.9 ± 0.6 | 52.7 ± 0.6 |


Reactions of CC(=N)C(N)=O.c1c[nH]cn1

| product | reaction energy (kcal/mol) | barrier (kcal/mol) |
|---|---|---|
| C[C@@]1(C(N)=O)N[C@H]2C=N[C@@H]1N2 | 7.1 ± 0.8 | 29.1 ± 0.8 |
| CC(=N)[C@@](N)(O)[C@@H]1C=NC=N1 | 18.1 ± 0.8 | 41.9 ± 0.8 |
| C1=NCN=C1.C=C(N)C(N)=O | 20.6 ± 0.8 | 44.8 ± 0.8 |
| CC(=N)C(=N)OC1CN=CN1 | 16.2 ± 0.8 | 50.5 ± 0.8 |
| C1=NC=NC1.CC(=N)C(N)=O | 16.5 ± 0.8 | 52.0 ± 0.8 |
| CC(=N)C(=N)OC1CNC=N1 | 18.0 ± 0.8 | 56.6 ± 0.8 |
| C/C(=N/C1N=CCN1)C(N)=O | 9.2 ± 0.8 | 65.2 ± 0.8 |


Reactions of C#C/N=C(\C)S.ClC1=C2CN2C=C1

| product | reaction energy (kcal/mol) | barrier (kcal/mol) |
|---|---|---|
| C[C@@]1(S)N=C=C[C@@]2(Cl)C=CN3C[C@@]321 | -40.6 ± 0.9 | 13.7 ± 0.9 |
| C[C@@]1(S)N=C=C[C@H]2C(Cl)=C3CN3[C@H]21 | -3.1 ± 0.9 | 33.0 ± 0.9 |